Calculated reactions, lowest barriers found (gas phase, electronic energies; relative to separate molecules; machine-learned potential)

product, barrier, reaction energy (kJ/mol)

Start: CC(C#N)N=S.OC/C(Br)=C/Br
C/C(C#N)=N\S[C@@H](Br)[C@H](Br)CO	78 ± 9	-197 ± 9  (addition)
CC(N=S)C(=N)OC/C(Br)=C/Br	210 ± 9	-63 ± 9  (addition)

Start: C=C=C1[C@@H](C)CCN[C@@]1(C)S
C=C=C1[C@@H](C)CC[NH2+][C@@]1(C)[S-]	140 ± 3	74 ± 3  ([1,3] hydrogen shift)